Calculated reaction energies (electronic energies, gas phase; reactants and products apart; ±3 kJ/mol)

{"reactant": "C=C(CN)CCP", "reactions_kj_mol": [{"product": "C=C(C)CN.C=P", "reaction_energy": 99}, {"product": "CC1(CN)CCP1", "reaction_energy": -25}, {"product": "NC1C2CC[PH2]1C2", "reaction_energy": 111}, {"product": "NCC1(CP)CC1", "reaction_energy": 26}, {"product": "NCC1CCPC1", "reaction_energy": -85}, {"product": "C=CCCP.C=N", "reaction_energy": 101}]}


{"reactant": "C/C=C(\\N)C(C)(O)OC=O", "reactions_kj_mol": [{"product": "C=C(O)/C(N)=C/C.O=CO", "reaction_energy": 74, "type": "loss of formic acid"}, {"product": "C/C=C(\\N)C(C)=O.O=CO", "reaction_energy": 11, "type": "loss of formic acid"}, {"product": "C[C@@H]1C(=N)[C@](C)(O)O[C@@H]1O", "reaction_energy": -7}]}


{"reactant": "N[C@@]1(O)[C@@H](F)[C@H](S)[C@]1(S)Br", "reactions_kj_mol": [{"product": "NC(=O)[C@@H](F)[C@H](S)[C@H](S)Br", "reaction_energy": -101}, {"product": "NC1(O)[C-]([SH+]Br)C(S)C1F", "reaction_energy": 121, "type": "[1,2] shift of a group"}, {"product": "N=C1[C@@H](F)[C@H](S)[C@]1(S)Br.O", "reaction_energy": 76, "type": "loss of water"}, {"product": "F.N[C@@]1(O)C=C(S)[C@]1(S)Br", "reaction_energy": 65, "type": "loss of hydrogen fluoride"}]}


{"reactant": "N[C@@H]1C[C@@H]1CBr.O=C1C(F)=C1Cl", "reactions_kj_mol": [{"product": "O=C=C(F)[C@@H](Cl)N[C@@H]1C[C@@H]1CBr", "reaction_energy": -154}]}